Easiest reactions found, calculated (gas phase, electronic energies; reactants and products apart; closed-shell steps only; from a machine-learned potential)

Start: ClC1C=CNO1.NNSCCl

| product | barrier (kcal/mol) | reaction energy (kcal/mol) |
|---|---|---|
| NN(SCCl)[C@@H]1CNO[C@H]1Cl | 53.7 ± 2.1 | -15.3 ± 0.8 |
| N#CCC(O)Cl.NNSCCl | 55.9 ± 0.8 | -45.9 ± 0.8 |
| ClCSNN[C@@H]1C[C@H](Cl)ON1 | 61.1 ± 0.8 | -18.6 ± 0.8 |

---

Start: NC1=C=NC(=S)N(C=O)N=C1

| product | barrier (kcal/mol) | reaction energy (kcal/mol) |
|---|---|---|
| Nc1cnn(C=O)c1N=C=S | 31.3 ± 0.8 | -66.5 ± 0.8 |

---

Start: C=C(C)C(C)/C(=N\CCl)ON

| product | barrier (kcal/mol) | reaction energy (kcal/mol) |
|---|---|---|
| C[C@@H]1C(C)(C)[C@]1(/N=C\Cl)ON | 45.6 ± 0.8 | 15.8 ± 0.8 |
| CC1/C(=N\CCl)ONC1(C)C | 63.1 ± 0.8 | -14.7 ± 0.8 |

---

Start: CCN=C=C=O.CCOC1CP1

| product | barrier (kcal/mol) | reaction energy (kcal/mol) |
|---|---|---|
| CC[NH+]=C=C([O-])P1CC1OCC | 27.4 ± 0.8 | -29.0 ± 0.8 |

---

Start: CC#C/C(O)=N\BCC

| product | barrier (kcal/mol) | reaction energy (kcal/mol) |
|---|---|---|
| CC#CC(=O)NBCC | 34.4 ± 0.6 | -14.6 ± 0.6 |
| CCB1NC(O)=C=C1C | 71.3 ± 0.6 | 12.0 ± 2.1 |

---

Start: CN1CC=C1N=C=O

| product | barrier (kcal/mol) | reaction energy (kcal/mol) |
|---|---|---|
| C=C/C(N=C=O)=N/C | 29.4 ± 0.6 | -20.1 ± 0.6 |
| C=C/C(N=C=O)=N\C | 40.9 ± 0.6 | -19.1 ± 0.6 |
| C=[N+]1CC=C1/N=C/[O-] | 59.5 ± 0.6 | 31.3 ± 0.6 |
| CN1CC=C=NC1=O | 64.8 ± 0.6 | 15.4 ± 0.6 |
| O=C1CN2CC=C2N1 | 99.0 ± 0.6 | 0.3 ± 0.6 |

---

Start: CC(Cl)C#CC#N

| product | barrier (kcal/mol) | reaction energy (kcal/mol) |
|---|---|---|
| C=CC#CC#N.Cl | 60.0 ± 0.5 | 14.6 ± 0.5 |
| CC=C=C(Cl)C#N | 60.4 ± 0.5 | 2.8 ± 0.5 |
| CC1C(Cl)=C1C#N | 65.2 ± 2.1 | 18.9 ± 0.5 |
| [C-]#[N+]C#CC(C)Cl | 65.9 ± 0.5 | 28.2 ± 0.5 |
| N=C=C=C1CC1Cl | 101.6 ± 0.5 | 43.2 ± 0.5 |
| C#CC#N.C=CCl | 106.8 ± 0.6 | 28.4 ± 0.5 |

---

Start: Nc1ccc(C2C[O+]2[BH2-]O)cc1

| product | barrier (kcal/mol) | reaction energy (kcal/mol) |
|---|---|---|
| Nc1ccc(CCOBO)cc1 | 25.4 ± 0.9 | -68.6 ± 0.8 |
| BO.N=C1C=CC(C2CO2)=CC1 | 82.1 ± 0.8 | 33.4 ± 0.8 |

---

Start: CP(N)C(O)CCN=S

| product | barrier (kcal/mol) | reaction energy (kcal/mol) |
|---|---|---|
| CP1NSNCCC1O | 34.0 ± 2.1 | -21.6 ± 2.1 |
| CP(N)C(O)C/C=N/S | 53.0 ± 2.1 | -16.6 ± 2.1 |
| CCN=S.CP(=[NH2+])=C[O-] | 91.8 ± 2.1 | 16.2 ± 2.1 |

---

Start: C#CC[C@@](C)([C@H](C)N)N(C)N

| product | barrier (kcal/mol) | reaction energy (kcal/mol) |
|---|---|---|
| C#C/C=C(\C)N(C)N.CCN | 89.5 ± 0.8 | 14.0 ± 0.8 |

---

Start: N#C/N=C1/CN2CC1C2

| product | barrier (kcal/mol) | reaction energy (kcal/mol) |
|---|---|---|
| C=[N+]1CC=C([N-]C#N)C1 | 32.4 ± 0.7 | 14.4 ± 0.6 |

---

Start: C=C(CCl)P(C)C

| product | barrier (kcal/mol) | reaction energy (kcal/mol) |
|---|---|---|
| CP(C)C1(Cl)CC1 | 62.4 ± 2.1 | 3.6 ± 0.5 |
| C/C(=C/Cl)P(C)C | 73.8 ± 0.5 | -1.3 ± 0.5 |
| C=C=CP(C)C.Cl | 74.7 ± 0.5 | 26.1 ± 0.5 |